[R]C=C=O with acetylium (hydrogen transfer between molecules): calculated barriers for 5 substituents R (gas phase, electronic energies; relative to the pair in contact; products in contact; lowest routes found; machine-learned potential, ±0.5 kcal/mol)

R = fluoro: CC#[O+].O=C=CF → C=C=O.[O+]#CCF

barrier, reaction energy (kcal/mol)
R = methoxymethyl, 12, -2
R = fluoro, 12, 0
R = 4-fluorophenyl, 15, 6
R = fluoromethyl, 19, 15
R = carboxymethyl, 22, 10